Calculated reactions, lowest barriers found (electronic energies, gas phase; ±0.7 kcal/mol)

Reactions of CCC(C/N=C(\C)O)SC
→ CCC(CNC(C)=O)SC: barrier 36.9 kcal/mol; energy change -13.8 kcal/mol  ([1,3] hydrogen shift)